Easiest reactions found, calculated (gas phase, no zero-point energy; products apart, ions in contact)

C[C@]1(Br)P[C@H]1N
1. C/C(=C/N)PBr; Ea = 0.87 ± 0.02 eV, ΔE = -1.07 ± 0.02 eV
2. C/C(Br)=C(/N)P; Ea = 2.24 ± 0.09 eV, ΔE = -0.25 ± 0.02 eV
O=C(O)CCC(=S)OC[N+](=O)[O-]
1. C=O.O=NSC(=O)CCC(=O)O; Ea = 2.20 ± 0.04 eV, ΔE = 0.11 ± 0.04 eV  (loss of formaldehyde)
2. O=NOCOC(=S)CCC(=O)O; Ea = 2.62 ± 0.04 eV, ΔE = -0.07 ± 0.04 eV  ([1,2] shift of a group)
3. O=NCOC(CCC(=O)O)=S=O; Ea = 2.83 ± 0.09 eV, ΔE = 0.62 ± 0.04 eV  ([1,5] shift of a group)
4. O=C(O)CCC(=S)O/C=[N+](\[O-])O; Ea = 2.92 ± 0.04 eV, ΔE = 0.77 ± 0.04 eV  ([1,3] hydrogen shift)
5. O=NOC1(O)CCC(=S)OCO1; Ea = 3.01 ± 0.04 eV, ΔE = 0.51 ± 0.04 eV
6. O=C1CCC(=S)OCO1.O=NO; Ea = 3.23 ± 0.04 eV, ΔE = 0.84 ± 0.04 eV
7. C=O.O=C(O)CCC#[S+].O=N[O-]; Ea = 3.72 ± 0.10 eV, ΔE = 3.28 ± 0.09 eV
C=N[C@H]1N=C(C)[C@]1(C)F
1. C=N/C=N/C(C)=C(\C)F; Ea = 1.36 ± 0.03 eV, ΔE = -0.19 ± 0.03 eV  (ring opening)